Calculated barriers (electronic energies, gas phase; relative to separate molecules; closed-shell steps only; machine-learned potential)

**N#C[C@@](S)(Cl)[C@H]1CO1**

| product | barrier (eV) | kind |
|---|---|---|
| N#CC(=S)C(Cl)CO | 1.96 ± 0.02 |  |
| Cl.N#CC(=S)C1CO1 | 2.09 ± 0.03 | loss of hydrogen chloride |
| Cl.N#C/C(S)=C1\CO1 | 2.53 ± 0.09 | loss of hydrogen chloride |
| N#C[C@@]1(Cl)OC[C@@H]1S | 2.89 ± 0.02 |  |
| N=C1S[C@]1(Cl)[C@H]1CO1 | 3.02 ± 0.02 |  |
| N#C[C@H]1CO[C@]1(S)Cl | 3.66 ± 0.03 |  |

* * *

**COC(=N)[C@@H]1C[C@H]1C**

| product | barrier (eV) | kind |
|---|---|---|
| C/C=C/CC(=N)OC | 2.87 ± 0.09 |  |
| CC1CC1.COC#N | 4.49 ± 0.02 |  |

* * *

**CC1=CC(=O)C1[SiH3]**

| product | barrier (eV) | kind |
|---|---|---|
| C/C(C=C=O)=C/[SiH3] | 1.01 ± 0.02 | ring opening |
| CC1=CC(O[SiH3])=C1 | 2.27 ± 0.02 | [1,3] shift of a group |
| C/C(C=[SiH2])=C/C=O | 2.62 ± 0.02 |  |
| CC1=CC(O)=C1[SiH3] | 3.71 ± 0.02 | [1,3] hydrogen shift |

* * *

**COC(C)(F)/C(=C/P)C(C)=O**

| product | barrier (eV) | kind |
|---|---|---|
| COC(C)(F)/C(C=P)=C(\C)O | 0.97 ± 0.03 | [1,5] hydrogen shift |
| COC(C)(F)C1=C(C)OPC1 | 1.84 ± 0.04 |  |

* * *

**C/N=C(/N=C/C1CO1)NC**

| product | barrier (eV) | kind |
|---|---|---|
| C/N=C(/N=C/CC=O)NC | 2.26 ± 0.09 |  |

* * *

**OC(O)C1(O)OCNO1**

| product | barrier (eV) | kind |
|---|---|---|
| O=C(OCNO)C(O)O | 1.77 ± 0.03 |  |
| O.O=CC1(O)OCNO1 | 1.93 ± 0.03 | loss of water |
| O=C(ONCO)C(O)O | 2.00 ± 0.03 |  |

* * *

**CC(C)/C=C/Br.NCS/C=C/F**

| product | barrier (eV) | kind |
|---|---|---|
| CC(C)=C[C@@H](Br)[C@@H](CF)SCN | 1.69 ± 0.04 | addition |
| C[C@@H]1C[C@H](F)[C@@H](SCN)[C@@H]1CBr | 3.24 ± 0.09 |  |

* * *

**CCN(CON)OC**

| product | barrier (eV) | kind |
|---|---|---|
| CC/N=C/ON.CO | 2.52 ± 0.02 | loss of methanol |